Calculated reactions, lowest barriers found (gas phase, no zero-point energy; relative to separate molecules; products apart, ions in contact; closed-shell steps only; from a machine-learned potential)

Reactions of CCC(C#N)C1=CC1
  C=C/C=C(\C#N)CC   reaction energy -38.3 ± 0.6 kcal/mol; activation energy 64.5 ± 0.6 kcal/mol
  C#N.CCC=C1C=C1   reaction energy +34.7 ± 0.6 kcal/mol; activation energy 73.1 ± 0.6 kcal/mol
  CCC1(C2=CC2)C=N1   reaction energy +39.6 ± 0.6 kcal/mol; activation energy 75.8 ± 2.1 kcal/mol

* * *

Reactions of NC(O)/N=C(\Cl)CS
  N#CCS.[Cl-].[NH2+]=CO   reaction energy -1.3 ± 0.6 kcal/mol; activation energy 23.2 ± 0.6 kcal/mol
  N[C@@H](O)N[C@@]1(Cl)CS1   reaction energy +6.4 ± 0.6 kcal/mol; activation energy 30.6 ± 0.6 kcal/mol
  N.O=C/N=C(\Cl)CS   reaction energy +8.8 ± 0.6 kcal/mol; activation energy 39.8 ± 0.6 kcal/mol
  N=C/N=C(\Cl)CS.O   reaction energy +12.9 ± 0.6 kcal/mol; activation energy 54.9 ± 0.6 kcal/mol

* * *

Reactions of C/C=C/C(CO)[SiH2]C
  C=O.CC/C=C/[SiH2]C   reaction energy +19.8 ± 0.6 kcal/mol; activation energy 45.6 ± 0.6 kcal/mol
  CC[C@@H]1[C@H](CO)[Si@@H]1C   reaction energy +11.9 ± 0.6 kcal/mol; activation energy 61.5 ± 0.6 kcal/mol
  C=C(/C=C/C)[SiH2]C.O   reaction energy +8.0 ± 0.6 kcal/mol; activation energy 65.8 ± 0.6 kcal/mol
  C[SiH2][C@@H]1CO[C@@H](C)C1   reaction energy -9.1 ± 0.6 kcal/mol; activation energy 72.7 ± 0.6 kcal/mol
  C[SiH2][C@@H]1CO[C@H](C)C1   reaction energy -9.2 ± 0.6 kcal/mol; activation energy 73.5 ± 0.6 kcal/mol
  CC[C@@H]1OC[C@@H]1[SiH2]C   reaction energy +10.5 ± 0.6 kcal/mol; activation energy 74.1 ± 0.6 kcal/mol
  C/C=C/C[SiH2]C.C=O   reaction energy +18.9 ± 0.6 kcal/mol; activation energy 88.0 ± 0.6 kcal/mol

* * *

Reactions of CCC([SiH3])(S)C(=O)C[SiH2]C
  CC/C(S[SiH3])=C(/O)C[SiH2]C   reaction energy -10.7 ± 0.7 kcal/mol; activation energy 21.8 ± 0.7 kcal/mol
  CC[C@@]1([SiH3])S[Si@H](C)CC1=O.[H][H]   reaction energy -7.7 ± 0.7 kcal/mol; activation energy 46.0 ± 0.7 kcal/mol

* * *

Reactions of C[C@@H]1CC[C@](C)(OCO)C1
  C=O.C[C@@H]1CC[C@](C)(O)C1   reaction energy +14.7 ± 0.4 kcal/mol; activation energy 44.5 ± 0.4 kcal/mol
  CC1=CC(C)CC1.OCO   reaction energy +12.4 ± 0.4 kcal/mol; activation energy 62.5 ± 0.4 kcal/mol
  C=C1CCC(C)C1.OCO   reaction energy +15.6 ± 0.4 kcal/mol; activation energy 65.9 ± 0.4 kcal/mol
  C[C@@H]1CC[C@@H](C)C1.O=CO   reaction energy -8.6 ± 0.4 kcal/mol; activation energy 84.0 ± 2.0 kcal/mol
  CC1CCC(=O)C1.CCO   reaction energy +4.5 ± 0.4 kcal/mol; activation energy 105.7 ± 0.4 kcal/mol

* * *

Reactions of C/C(S)=C\Cl.CC(O)O
  C[C@@H](O)O[C@](C)(S)CCl   reaction energy -15.8 ± 0.6 kcal/mol; activation energy 55.5 ± 0.7 kcal/mol

* * *

Reactions of C/C=C1/CCN=C1F
  CCC1=C(F)N=CC1   reaction energy +3.0 ± 0.6 kcal/mol; activation energy 77.6 ± 0.6 kcal/mol
  C/C=C1/CC=[NH+][C-]1F   reaction energy +44.6 ± 0.6 kcal/mol; activation energy 79.2 ± 0.6 kcal/mol
  C=CC1=C(F)NCC1   reaction energy +9.3 ± 0.6 kcal/mol; activation energy 90.8 ± 0.6 kcal/mol
  C=CC1=C=NCC1.F   reaction energy +76.8 ± 2.1 kcal/mol; activation energy 96.0 ± 0.6 kcal/mol
  C=C/C(=C/C)C(=N)F   reaction energy +11.2 ± 0.6 kcal/mol; activation energy 105.8 ± 0.6 kcal/mol
  CC=C=C(F)/N=C\C   reaction energy +40.3 ± 0.6 kcal/mol; activation energy 106.5 ± 0.6 kcal/mol

* * *

Reactions of C=C=C(SCC)C(N)C(=C)P
  C=C1C[C@@]2(P)[C@@H](N)[C@@]12SCC   reaction energy -5.4 ± 0.8 kcal/mol; activation energy 31.7 ± 0.8 kcal/mol
  C=C/C(=[S+]/CC)C(N)C(=C)[PH-]   reaction energy +18.4 ± 2.2 kcal/mol; activation energy 33.3 ± 0.8 kcal/mol
  C=C(P)C=N.CC#CSCC   reaction energy +15.2 ± 0.8 kcal/mol; activation energy 53.2 ± 0.8 kcal/mol
  C=C=C(SCC)[C@@H]1N[C@]1(C)P   reaction energy +6.8 ± 0.8 kcal/mol; activation energy 78.9 ± 0.8 kcal/mol